Computed activation energies (gas phase, no zero-point energy; relative to separate molecules; closed-shell steps only)

reactant: C=C1CPSS1.OC1=C(O)NC1
product: C[C@@]1([C@]2(O)NCC2=O)CPSS1
barrier: 13.1 ± 0.9 kcal/mol

reactant: C=C1CPSS1.OC1=C(O)NC1
product: C[C@@]1([C@@]2(O)CNC2=O)CPSS1
barrier: 16.4 ± 0.9 kcal/mol

reactant: C=C1CPSS1.OC1=C(O)NC1
product: C[C@@]1([C@@]2(O)NCC2=O)CPSS1
barrier: 16.4 ± 0.9 kcal/mol

reactant: C=C1CPSS1.OC1=C(O)NC1
product: O=C1NC[C@@]1(O)C[C@H]1CPSS1
barrier: 20.8 ± 0.8 kcal/mol

reactant: C=C1CPSS1.OC1=C(O)NC1
product: O=C1CN[C@@]1(O)C[C@@H]1CPSS1
barrier: 22.5 ± 0.8 kcal/mol

reactant: C=C1CPSS1.OC1=C(O)NC1
product: O=C1CN[C@@]1(O)C[C@H]1CPSS1
barrier: 23.0 ± 0.8 kcal/mol

reactant: C=C1CPSS1.OC1=C(O)NC1
product: CC(=S)CP(S)C1(O)CNC1=O
barrier: 33.1 ± 0.8 kcal/mol

reactant: C=C1CPSS1.OC1=C(O)NC1
product: CC1(OC2=C(O)NC2)CPSS1
barrier: 36.2 ± 0.8 kcal/mol

reactant: CC(C)/C=C/Cl
product: C#CC(C)C.Cl
barrier: 74.4 ± 0.4 kcal/mol

reactant: CC(C)/C=C/Cl
product: CC(C)=CCCl
barrier: 80.2 ± 0.4 kcal/mol

reactant: CC(C)/C=C/Cl
product: C[C@@H]1C[C@H]1CCl
barrier: 82.9 ± 2.0 kcal/mol

reactant: CC(C)/C=C/Cl
product: C=CC.C=CCl
barrier: 104.2 ± 2.0 kcal/mol

reactant: CCB(C)C(=S)CC
product: CCC1(CC)SB1C
barrier: 32.1 ± 0.6 kcal/mol

reactant: CCB(C)C(=S)CC
product: C/C=C(/S)B(C)CC
barrier: 57.3 ± 0.6 kcal/mol

reactant: CCB(C)C(=S)CC
product: CCB(C)CCC=S
barrier: 80.9 ± 0.6 kcal/mol

reactant: CO/C=N/C(=O)CC1CCC1
product: CO[C@@H]1N=C(O)C[C@H]2CC[C@H]21
barrier: 80.2 ± 0.8 kcal/mol

reactant: CO/C=N/C(=O)CC1CCC1
product: CCC/C=C/C(=O)/N=C/OC
barrier: 83.3 ± 0.8 kcal/mol